Calculated reactions, lowest barriers found (gas phase, no zero-point energy; relative to separate molecules)

**C=CC=C.ClCCBr**
* C/C=C\CC(Br)CCl, Ea = 51.4 ± 2.1 kcal/mol, energy change -23.6 ± 0.6 kcal/mol  (addition)
* C=C[C@H](C)[C@@H](Cl)CBr, Ea = 54.4 ± 2.1 kcal/mol, energy change -22.8 ± 0.6 kcal/mol  (addition)
* C=C[C@H](C)[C@@H](Br)CCl, Ea = 54.8 ± 2.1 kcal/mol, energy change -22.7 ± 0.6 kcal/mol  (addition)
* C=CCCC(Cl)CBr, Ea = 82.7 ± 0.7 kcal/mol, energy change -22.0 ± 0.6 kcal/mol  (addition)